Lowest calculated barriers found (gas phase, electronic energies; reactants and products apart; closed-shell steps only; from a machine-learned potential)

Start: CCC(C)(Cl)SNC
* C=C(CC)SNC.Cl, activation energy 1.51 ± 0.03 eV   ΔE 0.79 ± 0.02 eV  (loss of hydrogen chloride)
* CCC(C)(NC)SCl, activation energy 1.86 ± 0.03 eV   ΔE -0.12 ± 0.02 eV
* C=N.CCC(C)(S)Cl, activation energy 2.98 ± 0.09 eV   ΔE 0.56 ± 0.02 eV
* CNSC(C)(C)CCl, activation energy 2.99 ± 0.02 eV   ΔE -0.06 ± 0.02 eV

---

Start: ClC1CN[SiH2]1.O=NC1=CC1
* Cl[C@@H]1CN[Si@H]1ON=C1CC1, activation energy 0.29 ± 0.03 eV   ΔE -4.03 ± 0.03 eV  (addition)
* O/N=C1/C[C@@H]1[Si@H]1NC[C@@H]1Cl, activation energy 0.87 ± 0.03 eV   ΔE -3.06 ± 0.03 eV  (addition)

---

Start: C/C=C(\Cl)N=O.ClC1OCO1
* C[C@@H](/C(Cl)=N\O)[C@H]1O[C@@H](Cl)O1, activation energy 1.77 ± 0.04 eV   ΔE -1.74 ± 0.03 eV  (addition)
* CC(/C(Cl)=N/O)C1(Cl)OCO1, activation energy 1.94 ± 0.09 eV   ΔE -1.79 ± 0.03 eV  (addition)
* CC/C(Cl)=N\O[C@H]1O[C@@H](Cl)O1, activation energy 1.99 ± 0.03 eV   ΔE -1.74 ± 0.03 eV  (addition)

---

Start: CC1(N)CC[SiH2]C1
* CC1=C[SiH2]CC1.N, activation energy 2.77 ± 0.02 eV   ΔE 0.52 ± 0.02 eV  (loss of ammonia)
* CCC1(C)C[SiH2]N1, activation energy 3.14 ± 0.02 eV   ΔE 0.04 ± 0.02 eV
* C=C1CC[SiH2]C1.N, activation energy 3.21 ± 0.02 eV   ΔE 0.72 ± 0.02 eV  (loss of ammonia)
* C=C(N)CC[SiH2]C, activation energy 3.43 ± 0.02 eV   ΔE 0.43 ± 0.02 eV
* C.N=C1CC[SiH2]C1, activation energy 3.64 ± 0.09 eV   ΔE 0.62 ± 0.02 eV  (loss of methane)
* C[SiH2]CCC(C)=N, activation energy 3.95 ± 0.02 eV   ΔE 0.26 ± 0.02 eV
* CC[SiH2]CC(C)=N, activation energy 4.15 ± 0.02 eV   ΔE 0.26 ± 0.02 eV

---

Start: N#C/C=C(/CO)NO
* N=C=C/C(CO)=N/O, activation energy 1.99 ± 0.02 eV   ΔE 0.66 ± 0.02 eV  ([1,5] hydrogen shift)

---

Start: C[C@@H]1C[C@H](CO)PN1
* C=C1CC(C)NP1.O, activation energy 3.02 ± 0.02 eV   ΔE 0.47 ± 0.02 eV  (loss of water)
* C[C@@H]1C[C@H](O)CPN1, activation energy 3.73 ± 0.03 eV   ΔE -0.30 ± 0.02 eV
* CC1CCCOPN1, activation energy 3.76 ± 0.02 eV   ΔE -0.55 ± 0.02 eV
* C=O.CC1CCPN1, activation energy 4.04 ± 0.02 eV   ΔE 0.82 ± 0.02 eV  (loss of formaldehyde)